Loss of hydrogen fluoride: 5 computed examples (electronic energies, gas phase; relative to the pair in contact; products in contact; closed-shell steps only; machine-learned potential, ±0.4 kcal/mol)

reaction energy in kcal/mol
C=CC(F)F.[Br-]>>C=C=CF.F.[Br-]  +19.5
C=CC(F)(F)F.[OH3+]>>C=C[C+](F)F.F.O  +4.2
C=CC(F)F.[F-]>>C=C=[C-]F.F.F  +18.9
C=CCF.[Cl-]>>C=C=C.F.[Cl-]  +5.1
C=CC(F)F.[OH3+]>>C=C[CH+]F.F.O  +4.3